[R]C(CCCl)C(=O)O ([1,3] hydrogen shift): calculated barriers against R (gas phase, no zero-point energy; closed-shell steps only; lowest routes found; from a machine-learned potential, ±0.7 kcal/mol)

R = difluoromethyl: O=C(O)C(CCCl)C(F)F → OC(O)=C(CCCl)C(F)F

| R | barrier (kcal/mol) | reaction energy (kcal/mol) |
|---|---|---|
| difluoromethyl | 73.3 | +18.4 |
| methylsulfinyl | 73.3 | +16.8 |
| bromo | 75.9 | +22.3 |
| hydroxymethyl | 77.3 | +18.8 |
| allyl | 79.3 | +24.1 |